Calculated reactions, lowest barriers found (gas phase, electronic energies; relative to separate molecules; machine-learned potential)

C=CC(=C)C.OCc1ccc[nH]1
  C/C=C(/C)Cc1cc[nH]c1CO   barrier 188 ± 4 kJ/mol   energy change -93 ± 4 kJ/mol
  CC(C)=CCOCc1ccc[nH]1   barrier 220 ± 4 kJ/mol   energy change -54 ± 4 kJ/mol
C=COC.CN(C)c1ccc[nH]1
  CO[C@@H](C)[C@@H]1C=NC(N(C)C)=C1   barrier 157 ± 4 kJ/mol   energy change -53 ± 4 kJ/mol
  CO[C@@H](C)[C@@H]1C=CN=C1N(C)C   barrier 160 ± 4 kJ/mol   energy change -72 ± 4 kJ/mol
  COCCC1C=CN=C1N(C)C   barrier 264 ± 9 kJ/mol   energy change -67 ± 4 kJ/mol
  C[OH+][CH-]CC1C=CN=C1N(C)C   barrier 307 ± 4 kJ/mol   energy change 273 ± 4 kJ/mol